Calculated relative energies of isomers, kcal/mol (electronic energies, gas phase; best shapes found; ±0.5 kcal/mol)

isomer,energy
NCC(F)C(N)=O,0.0
N=C(CF)OCN,19.6
NCO/C(N)=C\F,37.1

---

isomer,energy
CC(=N)/C=C(/O)S,0.0
C=CC(N)C(O)=S,2.0
C[C@H]1N[C@@H]1C(=O)S,4.1
C[C@H]1N[C@@H]1C(O)=S,6.9
C/C=[NH+]/C=C(/O)[S-],7.8
C/C=[NH+]\C=C(/O)[S-],9.7
C/C=[NH+]/C=C(\O)[S-],12.2
CC1N/C1=C(\O)S,35.3